Calculated relative energies of isomers, kcal/mol (gas phase, no zero-point energy; best shapes found)

isomer,energy
BCC(C)=O,0.0
BCCC=O,8.4 ± 0.3
B/C=C/CO,15.0 ± 0.3
B/C=C\CO,17.4 ± 0.3
[BH2-]1CC=[O+]C1,28.0 ± 0.3
BCC1CO1,30.0 ± 0.3
[BH3-]CC1=[O+]C1,59.3 ± 0.3

---

isomer,energy
O/N=C/CCl,0.0
[O-]/[NH+]=C\CCl,10.8 ± 0.3
[O-]/[NH+]=C/CCl,12.6 ± 0.3
O=NCCCl,15.6 ± 0.3

---

isomer,energy
CC/C(N)=C\S[SiH](C)N,0.0
C[C@H]1N[Si@H](C)[C@@H](S)[C@@H]1N,12.6 ± 0.6
C/C=C(\N)[C@H](S)[Si@@H](C)N,14.2 ± 0.6

---

isomer,energy
CC1=CC=CCC1=O,0.0
C=C1OC=CC=C1C,16.7 ± 0.4
C=C/C=C\C(C)=C=O,31.2 ± 0.4
CC1=C2CC(C=C1)O2,84.9 ± 0.4
CC1=CCC2C=C1O2,85.7 ± 0.4

---

isomer,energy
CBNC1(C)CCO1,0.0
BNC(C)(C)C1CO1,15.9 ± 0.6
CC[BH2-]/[NH+]=C(/C)C=O,23.5 ± 0.6
C[BH2-]/[NH+]=C(/C)C1CO1,39.5 ± 0.6

---

isomer,energy
CSSN(O)/C(O)=N\N=O,0.0
CSSC(O)(N=O)/N=[NH+]/[O-],12.2 ± 0.7
CSSC(O)(/N=N/[O-])[NH+]=O,24.3 ± 2.1